Calculated reactions, lowest barriers found (electronic energies, gas phase; products apart, ions in contact)

reaction, reaction energy, barrier (kJ/mol)
O=C1N=C=CNO1 -> N#CC=N.O=C=O | -417 ± 2 | 4 ± 2
O=C1N=C=CNO1 -> C#CN=C=O.N=O | 48 ± 2 | 106 ± 3
O=C1N=C=CNO1 -> O=c1[nH+][c-]cno1 | -95 ± 2 | 268 ± 2
O=[N+]([O-])C1CSCS1 -> C1=CSCS1.O=NO | 60 ± 2 | 180 ± 2
O=[N+]([O-])C1CSCS1 -> O=NOC1CSCS1 | 0 ± 2 | 220 ± 2
O=[N+]([O-])C1CSCS1 -> O=NC1CS(=O)CS1 | 37 ± 2 | 245 ± 3
O=[N+]([O-])C1CSCS1 -> [O-]/[N+](O)=C1\CSCS1 | 43 ± 2 | 254 ± 2
O=[N+]([O-])C1CSCS1 -> O=NOCSCC=S | 74 ± 2 | 283 ± 2
O=[N+]([O-])C1CSCS1 -> C=CSC[S-].O=[N+]=O | 265 ± 9 | 301 ± 9
O=[N+]([O-])C1CSCS1 -> C=[S+]CC=S.O=N[O-] | 299 ± 9 | 310 ± 9